Calculated relative energies of isomers, kcal/mol (electronic energies, gas phase; best shapes found; machine-learned potential)

CC1=C(CP)OCO1  0.0
C=C1OCOC1(C)P  0.3 ± 0.6
C[C@]12OCO[C@@]1(C)P2  4.9 ± 0.6
C=C(OCO)C(C)=P  7.2 ± 0.6
C=C(P)C(=C)OCO  9.3 ± 0.6

CCC1=NC(C)=NC1  0.0
CCC(CC)=NC#N  9.9 ± 0.6
C=C(CC)N=C=NC  28.3 ± 0.6
CCC1=N/C(=N/C)C1  33.4 ± 0.6
CN=C=NC1(C)CC1  37.2 ± 0.6
CC/C(C)=N/C1=NC1  47.6 ± 0.6
C=N[C]/N=C(\C)CC  56.1 ± 0.6

O=NC1(C=S)OCCS1  0.0
O/N=C(/C=S)OCC=S  4.5 ± 0.7
O=N/C(=C/S)OCC=S  13.4 ± 0.7
C=COC(S)(C=S)N=O  22.6 ± 0.6

COC1CCOO1  0.0
C=CC(OC)OO  14.0 ± 0.3
CO[C@H]1OO[C@H]1C  14.6 ± 0.3
CO[C@H]1OO[C@@H]1C  14.8 ± 0.3

BrCC1=CCSSO1  0.0
C=C1OSSCC1Br  6.3 ± 0.6
C=CC(=C)OS(=S)Br  19.5 ± 0.6
C=C(OS)C(Br)C=S  29.9 ± 0.6
C=C(Br)C(=C)O[SH]=S  34.3 ± 0.6

CC1=C(Cl)C(=O)C1=C=O  0.0
C=C(C=C=O)C(Cl)=C=O  5.9 ± 0.7
CC(=C=C=O)C(Cl)=C=O  13.1 ± 0.7
O=C=C1C/C1=C(/Cl)C=O  23.7 ± 0.7
Cc1c#coc(=O)c1Cl  45.2 ± 0.7